Isomers, calculated energies in kcal/mol (electronic energies, gas phase; best shapes found; ±0.6 kcal/mol)

isomer,energy
O=C(F)N1CC(O)CO1,0.0
O=CC(O)C/C(O)=N/F,13.3
O=C1CC(O)CON1F,48.1
CC(=O)N(F)OCC=O,55.6
OC1=CC(O)CON1F,58.1
C=C(O)N(F)OCC=O,67.0